Easiest reactions found, calculated (gas phase, no zero-point energy; products apart; closed-shell steps only; machine-learned potential)

# CC(C)CC(=O)C(C)(N)F
→ CC(=N)C(=O)CC(C)C.F: reaction energy 13.3 ± 0.7 kcal/mol, barrier 45.4 ± 0.7 kcal/mol
→ C=C(N)C(=O)CC(C)C.F: reaction energy 13.8 ± 0.7 kcal/mol, barrier 74.4 ± 0.7 kcal/mol
→ CC(C)/C=C(\O)C(C)(N)F: reaction energy 7.7 ± 0.7 kcal/mol, barrier 77.5 ± 0.7 kcal/mol
→ C=C(N)F.CC(C)CC=O: reaction energy 31.8 ± 0.7 kcal/mol, barrier 93.2 ± 0.7 kcal/mol

---

# C[Si](C)(C)CC=C=COC(F)(F)F
→ C=C/C(=C/OC(F)(F)F)[Si](C)(C)C: reaction energy -16.2 ± 0.9 kcal/mol, barrier 47.9 ± 0.9 kcal/mol
→ C[Si](C)(C)CC=C=CF.O=C(F)F: reaction energy 11.8 ± 0.9 kcal/mol, barrier 65.1 ± 0.9 kcal/mol
→ C=[Si](C)C.CC=C=COC(F)(F)F: reaction energy 53.6 ± 0.9 kcal/mol, barrier 94.0 ± 0.9 kcal/mol
→ C.C=[Si](C)CC=C=COC(F)(F)F: reaction energy 52.8 ± 0.9 kcal/mol, barrier 96.0 ± 0.9 kcal/mol

---

# C=C=CCC1CCC1
→ C=C.C=C=CCC=C: reaction energy 22.7 ± 0.3 kcal/mol, barrier 68.2 ± 2.0 kcal/mol
→ CC1=CC[C@H]2CC[C@@H]12: reaction energy -33.8 ± 0.3 kcal/mol, barrier 80.2 ± 0.3 kcal/mol
→ C=C=C/C=C\CCC: reaction energy -8.0 ± 0.3 kcal/mol, barrier 92.0 ± 0.3 kcal/mol
→ C#CC[C@@H]1C[C@H](C)C1: reaction energy -2.0 ± 0.3 kcal/mol, barrier 101.6 ± 0.3 kcal/mol
→ C#CC[C@H]1CC[C@H]1C: reaction energy -0.6 ± 0.3 kcal/mol, barrier 103.3 ± 0.5 kcal/mol

---

# CC/C(=C\C(C)C)CN
→ CCC1(CC(C)C)CN1: reaction energy 8.2 ± 0.6 kcal/mol, barrier 78.7 ± 0.6 kcal/mol

---

# C/C(=C\CON)CCl
→ C=C(C)/C=C/ON.Cl: reaction energy 10.9 ± 0.6 kcal/mol, barrier 55.9 ± 0.6 kcal/mol

---

# NC(F)OC(=O)CS
→ N=CF.O=C(O)CS: reaction energy 15.0 ± 0.6 kcal/mol, barrier 27.2 ± 0.6 kcal/mol
→ NC(=O)CS.O=CF: reaction energy 3.1 ± 0.6 kcal/mol, barrier 36.2 ± 0.6 kcal/mol
→ F.N=COC(=O)CS: reaction energy 17.3 ± 0.6 kcal/mol, barrier 51.1 ± 0.6 kcal/mol
→ NC(O)F.O=C1CS1: reaction energy 32.7 ± 0.6 kcal/mol, barrier 52.0 ± 0.6 kcal/mol
→ NC(F)O/C(O)=C/S: reaction energy 19.4 ± 0.6 kcal/mol, barrier 73.5 ± 0.6 kcal/mol

---

# C=C=CC
→ C=CC=C: reaction energy -12.8 ± 0.2 kcal/mol, barrier 72.5 ± 0.2 kcal/mol
→ C=C1CC1: reaction energy 7.1 ± 0.2 kcal/mol, barrier 78.4 ± 0.2 kcal/mol
→ C#CC=C.[H][H]: reaction energy 36.7 ± 0.2 kcal/mol, barrier 79.5 ± 0.3 kcal/mol

---

# C=CC1CN1CF
→ C/C=C\C/N=C\F: reaction energy -17.1 ± 0.5 kcal/mol, barrier 33.5 ± 0.6 kcal/mol
→ C/C=C\C/N=C/F: reaction energy -16.2 ± 0.5 kcal/mol, barrier 35.3 ± 0.6 kcal/mol
→ C/C=C\C=N/CF: reaction energy -14.5 ± 0.5 kcal/mol, barrier 60.6 ± 2.1 kcal/mol
→ C=[C-]C1C[NH+]1CF: reaction energy 73.7 ± 0.5 kcal/mol, barrier 75.9 ± 0.5 kcal/mol